Lowest calculated barriers found (gas phase, electronic energies; products apart; closed-shell steps only; ±0.7 kcal/mol)

From NOCN1COC1

| product | barrier (kcal/mol) | reaction energy (kcal/mol) | kind |
|---|---|---|---|
| C=NCON.C=O | 42 | 2 | retro-[2+2] cycloaddition |

From CC1=NC(C)(CN(C)Br)N1

| product | barrier (kcal/mol) | reaction energy (kcal/mol) | kind |
|---|---|---|---|
| CC(=N)/N=C(/C)CN(C)Br | 26 | -9 | ring opening |
| CC#N.CC(=N)CN(C)Br | 61 | -2 | retro-[2+2] cycloaddition |

From CC[C@@]1(NNC)O[C@]1(C)O

| product | barrier (kcal/mol) | reaction energy (kcal/mol) | kind |
|---|---|---|---|
| CC/C(=N\NC)C(C)(O)O | 19 | -20 |  |
| CC[C-](N[NH2+]C)OC(C)=O | 41 | 32 |  |
| CC/C(=N/NC)C(C)(O)O | 52 | -18 |  |